Computed reactions, easiest found (gas phase, electronic energies; relative to separate molecules; products apart, ions in contact; closed-shell steps only; machine-learned potential)

CC1N(N)CN1O

| product | reaction energy (kJ/mol) | barrier (kJ/mol) | kind |
|---|---|---|---|
| C/C=N\N.C=NO | -15 ± 2 | 213 ± 9 | retro-[2+2] cycloaddition |
| CC1N=CN1N.O | -106 ± 2 | 271 ± 2 | loss of water |
| CC1N=CN1O.N | -45 ± 2 | 294 ± 2 | loss of ammonia |
| CCN(N)CN=O | 12 ± 2 | 398 ± 2 |  |

COC[O+](C)CC#N

| product | reaction energy (kJ/mol) | barrier (kJ/mol) | kind |
|---|---|---|---|
| CO.C[O+]1CC1C#N | 87 ± 2 | 398 ± 2 | loss of methanol |

C[C@@]1(CS)C[C@@H]2C[C@@H]2O1

| product | reaction energy (kJ/mol) | barrier (kJ/mol) | kind |
|---|---|---|---|
| CC1=COC(C)(CS)C1 | -65 ± 3 | 279 ± 3 |  |
| C[C@H]1C=C[C@@](C)(CS)O1 | -51 ± 3 | 317 ± 3 |  |
| CC(O)(CS)CC1C=C1 | 137 ± 3 | 332 ± 3 |  |
| C/C(=C\[C@@H]1C[C@@H]1O)CS | 47 ± 3 | 349 ± 3 |  |
| C/C(=C/S)O[C@H]1C[C@H]1C | 63 ± 3 | 432 ± 3 |  |

N/C(O)=C/C(=S)NO

| product | reaction energy (kJ/mol) | barrier (kJ/mol) | kind |
|---|---|---|---|
| NC(=O)/C=C(\S)NO | 16 ± 2 | 21 ± 2 | [1,5] hydrogen shift |
| N/C(O)=C/C(S)=N\O | 53 ± 2 | 155 ± 2 | [1,3] hydrogen shift |
| N=C(O)CC(=S)NO | 12 ± 2 | 256 ± 2 | [1,3] hydrogen shift |

BCC1CC1=C.CC1BOSC1

| product | reaction energy (kJ/mol) | barrier (kJ/mol) | kind |
|---|---|---|---|
| C[C@@H]1CS[O+]2[BH2-]C[C@H]3C[C@H]3CB12 | -208 ± 4 | 66 ± 4 |  |
| BC[C@@H](C=C)CB1OSC[C@H]1C | -209 ± 4 | 212 ± 4 |  |

B[C@@H](C)P(C)[C@@](C)(C=S)OC

| product | reaction energy (kJ/mol) | barrier (kJ/mol) | kind |
|---|---|---|---|
| BC(C)P(C)/C(C)=C/S.C=O | 25 ± 3 | 176 ± 3 | loss of formaldehyde |
| BC(C)P(C)C(C)=C=S.CO | 40 ± 3 | 299 ± 3 | loss of methanol |